Computed activation energies (electronic energies, gas phase; relative to separate molecules; closed-shell steps only; machine-learned potential)

Reactant: FC(F)(F)OCOCc1ccc(C(F)(F)F)cc1
Product: COC(F)(F)F.O=Cc1ccc(C(F)(F)F)cc1
Barrier: 88 ± 1 kcal/mol

Reactant: CCOC[Si](C)(C)C
Product: C=C.C[Si](C)(C)CO
Barrier: 70 ± 1 kcal/mol

Reactant: CCOC[Si](C)(C)C
Product: CCO[Si](C)(C)CC
Barrier: 71 ± 1 kcal/mol

Reactant: CCOC[Si](C)(C)C
Product: COCC[Si](C)(C)C
Barrier: 91 ± 1 kcal/mol

Reactant: CCOC[Si](C)(C)C
Product: C.[CH2-]/[O+]=C/[Si](C)(C)C
Barrier: 93 ± 1 kcal/mol

Reactant: CCOC[Si](C)(C)C
Product: CCC[Si](C)(C)CO
Barrier: 105 ± 2 kcal/mol

Reactant: CC1=NC(NN)=CC1
Product: CC1C=CC(NN)=N1
Barrier: 29 ± 1 kcal/mol

Reactant: CC1=NC(NN)=CC1
Product: CC1=CCC(NN)=N1
Barrier: 35 ± 1 kcal/mol

Reactant: CC1=NC(NN)=CC1
Product: CC1=N/C(=N\N)CC1
Barrier: 67 ± 1 kcal/mol

Reactant: CC1=NC(NN)=CC1
Product: C=C1CCC(NN)=N1
Barrier: 73 ± 1 kcal/mol

Reactant: C=C(C)COCSC
Product: C=C(C)C.CSC=O
Barrier: 48 ± 1 kcal/mol

Reactant: C=C(C)COCSC
Product: C=C(C)COC.C=S
Barrier: 68 ± 1 kcal/mol

Reactant: C=C(C)COCSC
Product: CC1CCSCOC1
Barrier: 91 ± 1 kcal/mol

Reactant: Nc1ccc(COCF)cc1
Product: C=C1C=CC(N)=CC1.O=CF
Barrier: 58 ± 1 kcal/mol

Reactant: Nc1ccc(COCF)cc1
Product: NC1=C[C@H]2C(=CC1)CO[C@H]2F
Barrier: 98 ± 2 kcal/mol

Reactant: Nc1ccc(COCF)cc1
Product: CF.Nc1ccc(C=O)cc1
Barrier: 108 ± 1 kcal/mol

Reactant: Cl[SiH2]Oc1ccccc1
Product: Cl[SiH]1OC12C=CCC=C2
Barrier: 75 ± 1 kcal/mol

Reactant: Cl[SiH2]Oc1ccccc1
Product: Cl[SiH2]OC1=C=CC=CC1
Barrier: 110 ± 1 kcal/mol

Reactant: Cl[SiH2]Oc1ccccc1
Product: O[SiH](Cl)c1ccccc1
Barrier: 113 ± 2 kcal/mol

Reactant: C[Si](C)(C)COCOC(F)(F)F
Product: C[Si](C)(C)C.O=COC(F)(F)F
Barrier: 84 ± 2 kcal/mol

Reactant: C[Si](C)(C)COCOC(F)(F)F
Product: C.C=[Si](C)COCOC(F)(F)F
Barrier: 95 ± 1 kcal/mol

Reactant: C[Si](C)(C)COCOC(F)(F)F
Product: C.C[Si](C)=COCOC(F)(F)F
Barrier: 97 ± 1 kcal/mol

Reactant: COCSC
Product: C=S.COC
Barrier: 68 ± 1 kcal/mol

Reactant: COCSC
Product: C=O.CSC
Barrier: 74 ± 1 kcal/mol

Reactant: COCSC
Product: C.C=O.C=S
Barrier: 90 ± 1 kcal/mol

Reactant: COCSC
Product: C.CSC=O
Barrier: 90 ± 2 kcal/mol

Reactant: COCSC
Product: CCSCO
Barrier: 103 ± 2 kcal/mol

Reactant: CC(C#CCCO)CO
Product: C=C=CC(C)CO.C=O
Barrier: 48 ± 1 kcal/mol

Reactant: CC(C#CCCO)CO
Product: C=O.CC=C=CCCO
Barrier: 49 ± 1 kcal/mol

Reactant: CC(C#CCCO)CO
Product: CC1CO/C1=C/CCO
Barrier: 81 ± 1 kcal/mol

Reactant: CC(C#CCCO)CO
Product: C=O.CCC#CCCO
Barrier: 95 ± 1 kcal/mol

Reactant: CC(C#CCCO)CO
Product: C=O.CC#CC(C)CO
Barrier: 95 ± 1 kcal/mol

Reactant: CCB(CBr)NC
Product: CCCB(Br)NC
Barrier: 64 ± 1 kcal/mol

Reactant: C=COC.COCC(N)=O
Product: COCC(=N)OC(C)OC
Barrier: 43 ± 1 kcal/mol

Reactant: C=COC.COCC(N)=O
Product: CO/C=C(\N)OC(C)OC
Barrier: 45 ± 1 kcal/mol

Reactant: C=COC.COCC(N)=O
Product: COC(CCC(N)=O)OC
Barrier: 82 ± 1 kcal/mol

Reactant: C=C[C@H](O)[C@H](C)CC
Product: C/C=C/O.C=CCC
Barrier: 59 ± 1 kcal/mol

Reactant: C=C[C@H](O)[C@H](C)CC
Product: C/C=C\O.C=CCC
Barrier: 61 ± 1 kcal/mol

Reactant: C=C[C@H](O)[C@H](C)CC
Product: C=C/C=C(\C)CC.O
Barrier: 74 ± 1 kcal/mol

Reactant: C=C[C@H](O)[C@H](C)CC
Product: C=C.CCC(C)C=O
Barrier: 88 ± 1 kcal/mol

Reactant: C=C[C@H](O)[C@H](C)CC
Product: C=CC=O.CCCC
Barrier: 89 ± 1 kcal/mol

Reactant: C=C[C@H](O)[C@H](C)CC
Product: C[C@@H]1CC[C@@H](C)C1O
Barrier: 98 ± 1 kcal/mol

Reactant: C=C[C@H](O)[C@H](C)CC
Product: C[C@@H]1[C@@H](C)CC[C@@H]1O
Barrier: 103 ± 1 kcal/mol